Computed reactant, transition state and product (electronic energies, gas phase; machine-learned potential, ±2 kJ/mol)

C#C[C@@H]1N[C@H]1C(=O)O → C#C/C=[NH+]/C=C(/[O-])O (ring opening)

Reactant (Å):
C 0.11 0.36 0.61
N 0.73 1.00 -0.56
C 0.06 -0.29 -0.74
C -1.09 1.01 1.19
O -1.33 1.03 2.37
O -1.89 1.55 0.26
C 0.84 -1.47 -0.96
C 1.52 -2.45 -1.16
H 0.75 -0.10 1.35
H 1.73 0.85 -0.51
H -0.87 -0.21 -1.28
H -2.63 1.94 0.74
H 2.11 -3.31 -1.35

Transition state (Å), 147 kJ/mol above it:
C -0.14 0.39 0.79
N 0.39 0.53 -0.49
C 0.06 -0.74 -0.92
C -1.13 1.31 1.32
O -1.60 1.23 2.43
O -1.47 2.29 0.45
C 1.03 -1.73 -1.18
C 1.88 -2.55 -1.41
H 0.19 -0.40 1.44
H 1.28 0.95 -0.69
H -0.98 -0.93 -1.08
H -2.11 2.85 0.93
H 2.63 -3.28 -1.61

Product (Å), at 11 kJ/mol:
C -0.93 0.12 1.03
N -0.08 -0.24 0.07
C 0.25 -1.45 -0.38
C -1.11 1.51 1.32
O -1.84 1.98 2.16
O -0.34 2.31 0.51
C 1.19 -1.59 -1.41
C 2.00 -1.72 -2.30
H -1.47 -0.62 1.58
H 0.39 0.54 -0.39
H -0.23 -2.31 0.08
H -0.53 3.21 0.78
H 2.71 -1.82 -3.08

Changing bonds at start, saddle and product (Å; atoms numbered as listed): C1–C3 1.49, 2.05, 2.43